[1,6] hydrogen shift, calculated reaction energy and barrier (gas phase, electronic energies; closed-shell steps only; from a machine-learned potential)

(reaction energy, barrier; kcal/mol)
C=CO/C(F)=C(\Br)CC | C/C=[O+]\[C-](F)/C(Br)=C/C | 44 ± 1 | 67 ± 1
N#CC(F)=C=CO | [NH+]#CC(F)=C=C[O-] | 41 ± 1 | 42 ± 1
C/C(=C\P)OC(=S)C(F)=S | C/C(C=P)=[O+]/C(S)=C(/F)[S-] | 27 ± 2 | 37 ± 1
C=CO/C(F)=C(\Br)CC | C/C=[O+]\[C-](F)/C(Br)=C\C | 45 ± 1 | 68 ± 1